Calculated relative energies of isomers, kcal/mol (electronic energies, gas phase; best shapes found; ±0.6 kcal/mol)

isomer,energy
CC1CNCCN1C,0.0
CCC1NCCN1C,1.5
C=CN(C)C(N)CC,7.9
CC/C=N/CCNC,9.4
C=NC(CC)N(C)C,15.8
C[CH-]C1NCC[NH+]1C,69.3
CCC1N[CH-]C[NH+]1C,75.4

isomer,energy
CC/C(C#CCO)=N/C,0.0
C=CC(=C=CCO)NC,3.6
C/C=C(/C#CCO)NC,4.8
CCC(=C=C=CO)NC,7.9